Lowest calculated barriers found (gas phase, electronic energies; reactants and products apart; closed-shell steps only; machine-learned potential)

{
 "reactant": "C=C(N)OCCN(C)N",
 "reactions_kcal_mol": [
  {
   "product": "C=C=N.CN(N)CCO",
   "barrier": 58,
   "reaction_energy": 24,
   "error": 1
  },
  {
   "product": "CC(=N)OCCN(C)N",
   "barrier": 59,
   "reaction_energy": -11,
   "error": 1,
   "type": "[1,3] hydrogen shift"
  },
  {
   "product": "CN(N)CCCC(N)=O",
   "barrier": 67,
   "reaction_energy": -32,
   "error": 1,
   "type": "[1,3] shift of a group"
  }
 ]
}
{
 "reactant": "CC1OCN1C(=O)C#CN",
 "reactions_kcal_mol": [
  {
   "product": "CC1OCN1C(O)=C=C=N",
   "barrier": 43,
   "reaction_energy": 13,
   "error": 1,
   "type": "[1,5] hydrogen shift"
  },
  {
   "product": "C/C=N/C(=O)C#CN.C=O",
   "barrier": 47,
   "reaction_energy": 12,
   "error": 1,
   "type": "retro-[2+2] cycloaddition"
  },
  {
   "product": "C=COC/N=C(/O)C#CN",
   "barrier": 51,
   "reaction_energy": 7,
   "error": 1
  }
 ]
}
{
 "reactant": "CC/N=C(/F)N=C=S",
 "reactions_kcal_mol": [
  {
   "product": "C/C=N/C(F)=N\\C=S",
   "barrier": 34,
   "reaction_energy": 13,
   "error": 1,
   "type": "[1,5] hydrogen shift"
  }
 ]
}
{
 "reactant": "CN1CC/C1=C/Cl",
 "reactions_kcal_mol": [
  {
   "product": "C=NCC/C=C/Cl",
   "barrier": 84,
   "reaction_energy": -6,
   "error": 1
  }
 ]
}
{
 "reactant": "COC1=C(O)C=C=C1",
 "reactions_kcal_mol": [
  {
   "product": "C#C/C=C(\\[C]O)OC",
   "barrier": 34,
   "reaction_energy": 14,
   "error": 2,
   "type": "ring opening"
  },
  {
   "product": "COC1=CC=CC1=O",
   "barrier": 67,
   "reaction_energy": -66,
   "error": 2,
   "type": "[1,5] hydrogen shift"
  }
 ]
}
{
 "reactant": "C=NC(=S)N=S.CC1=CNO1",
 "reactions_kcal_mol": [
  {
   "product": "C=N/C(S)=N/SCC1=CNO1",
   "barrier": 20,
   "reaction_energy": -39,
   "error": 2,
   "type": "addition"
  }
 ]
}
{
 "reactant": "CC1S/C1=N\\Cl.NCC(P)=S",
 "reactions_kcal_mol": [
  {
   "product": "CC(S)/C(=N/Cl)NCC(P)=S",
   "barrier": 19,
   "reaction_energy": -32,
   "error": 1
  }
 ]
}
{
 "reactant": "CC1(C#N)OC1=S",
 "reactions_kcal_mol": [
  {
   "product": "CC1(C#N)SC1=O",
   "barrier": 17,
   "reaction_energy": -18,
   "error": 1,
   "type": "[1,3] shift of a group"
  },
  {
   "product": "CC(=O)C#N.[C-]#[S+]",
   "barrier": 38,
   "reaction_energy": 20,
   "error": 1,
   "type": "retro-[2+1] cycloaddition"
  },
  {
   "product": "CC(=O)C(=S)C#N",
   "barrier": 51,
   "reaction_energy": -18,
   "error": 1
  },
  {
   "product": "CC(=S)C(=O)C#N",
   "barrier": 53,
   "reaction_energy": -16,
   "error": 1
  }
 ]
}